Hydrogen transfer between molecules, calculated (gas phase, electronic energies; relative to separate molecules; products in contact; from a machine-learned potential)

(barrier, reaction energy; eV)
CC1CSC=N1.N=C(F)C#CS | CC1CSC=[NH+]1.N=C(F)C#C[S-] | -0.18 ± 0.04 | -0.32 ± 0.04
NC(=O)CCF.[CH2-][S+](C)C | C[S+](C)C.N=C([O-])CCF | 0.00 ± 0.03 | -0.45 ± 0.03
C=C(CN)NP.O=S=C1NC1=O | C/C(CN)=[NH+]/P.O=C1N=C1S[O-] | 0.49 ± 0.04 | -0.25 ± 0.04
C=C(CN)NP.O=S=C1NC1=O | C=C(CN)[NH+]=P.O=C1NC1S[O-] | 0.88 ± 0.09 | 0.16 ± 0.09
C=C(N=O)OC.OCC(Cl)SO | C=C([N-]O)OC.OC/C(Cl)=[S+]/O | 1.93 ± 0.09 | 1.26 ± 0.09
ClC1=CSCS1.NCS/C=C/O | ClC1=[S+]CSC1.NCS/C=C/[O-] | 2.17 ± 0.09 | 1.41 ± 0.04